FC(F)C1CS1 with 6 partners: lowest calculated barriers found (gas phase, no zero-point energy; relative to the pair in contact; products in contact; closed-shell steps only; ±0.6 kcal/mol)

| partner | products | barrier (kcal/mol) | reaction energy (kcal/mol) |
|---|---|---|---|
| cyanide | N#CCC([S-])C(F)F | 9.4 | -32.3 |
| acetate | CC(=O)OCC([S-])C(F)F | 9.5 | -7.8 |
| borohydride | B.CC([S-])C(F)F | 13.4 | -9.4 |
| acetylium | CC(=O)F.FC1C2C[S+]12 | 15.2 | -2.8 |
| methoxymethyl cation | COCF.FC1C2C[S+]12 | 16.4 | 2.7 |
| tert-butyl cation | CSCC([C+](C)C)C(F)F | 67.7 | -3.6 |